Calculated reactions and barriers (electronic energies, gas phase; products apart, ions in contact; ±0.03 eV)

C[C@@](O)(C=N)C(=O)[C@H]([NH2:1])[SH:2] → C[C@@](O)(C=N)C(=O)[C@H]([NH3+:1])[S-:2] ([1,3] hydrogen shift): broken S2–H3; formed N1–H3; Ea = 1.16 eV   reaction energy +0.58 eV

C[C@](O)(C(=O)[C@H](N)[SH:3])[CH:1]=[NH:2] → C[C@]1(O)C(=O)[C@H](N)[S:3][C@H:1]1[NH2:2] (rearrangement): broken S3–H4; formed C1–S3, N2–H4; Ea = 1.55 eV   reaction energy -0.52 eV

C[C@@](O)(C=[NH:1])[C:2](=O)[C@@H](S)[NH2:3] → C[C@@](O)(C=[NH2+:1])[C@:2]1([O-])[C@@H](S)[NH:3]1 (rearrangement): broken N3–H4; formed N1–H4, C2–N3; Ea = 2.35 eV   reaction energy +2.00 eV

N=C[C@@:2](C(=O)[C@H](N)S)([CH3:1])[OH:3] → N=C[C:2](C(=O)C(N)S)=[CH2:1].[OH2:3] (loss of water): broken C1–H4, C2–O3; formed O3–H4; Ea = 3.32 eV   reaction energy +0.73 eV

C[C:2]#CCC(=O)/[CH:1]=C(\[O-])CC(F)(F)F → C[C:2]1=[C-]CC(=O)[CH:1]1C(=O)CC(F)(F)F (ring closure (ring of 5)): formed C1–C2; Ea = 1.65 eV   reaction energy +0.86 eV

CC#C[CH2:1]C(=O)/[CH:2]=C(\[O-])CC(F)(F)F → CC#C/[CH:1]=C(/[O-])[CH2:2]C(=O)CC(F)(F)F ([1,3] hydrogen shift): broken C1–H3; formed C2–H3; Ea = 2.86 eV   reaction energy +0.34 eV

CC#C[CH2:1]C(=O)/[CH:2]=C(\[O-])C[C:3](F)(F)[F:4] → CC#C/[CH:1]=C(/[O-])[CH:2]1C(=O)C[C:3]1(F)F.[FH:4] (loss of hydrogen fluoride): broken C1–H5, C3–F4; formed C2–C3, F4–H5; Ea = 3.83 eV   reaction energy +0.93 eV